Addition, calculated (gas phase, electronic energies; relative to separate molecules; closed-shell steps only; machine-learned potential, ±0.8 kcal/mol)

(barrier, reaction energy; kcal/mol)
- BrSOC1=CC1.SC(Cl)C1=CC1 → S[C@H](Cl)C1([C@@H]2C=C2OSBr)CC1: 14.0, -54.7
- ClCCl.O=C=CCCCl → O=C(CCCCl)C(Cl)Cl: 61.8, -27.7
- C/C=C1\OS1.NCC#CNN → CCC1(C(=C=NN)CN)OS1: 29.8, -52.5
- C=C1PC1C=S.SN1C=NCO1 → C[C@]1([C@H]2N=CON2S)P[C@@H]1C=S: 32.1, -40.7
- C=C(C=O)OC.C=C(C=O)SC → C=C(SC)C(O)CC(=C=O)OC: 43.3, -0.3
- C=C1SC(C)S1.COCC(=O)F → CO/C=C(/F)O[C@@]1(C)S[C@H](C)S1: 40.1, 10.7
- CC1=CC(F)C1.NC1=CC=NC1 → C[C@H]1C[C@@H](F)[C@@H]1[C@H]1C=NCC1=N: 35.7, -23.8
- O=C1CNSN1.[C-]#[N+]C(=O)C=N → [C-]#[N+]C(O)(C=N)N1SNCC1=O: 37.7, -13.6
- C=C(P)C1=CC1.CC1C(S)=C1Cl → C[C@H]1C(=S)[C@]1(Cl)C[C@H](P)C1=CC1: 27.2, -36.2
- CC(N)O[SiH3].FC1C=CN=C1 → C[C@H](N)O[SiH2][C@H]1N=CC[C@@H]1F: 26.1, -40.9